Computed reactions, easiest found (gas phase, no zero-point energy; products apart; closed-shell steps only; from a machine-learned potential)

C[C@@]1(Br)CC[C@@H]2C[C@@]21N
- C[C@@H]1[C@H](Br)C[C@@H]2C[C@@]21N: reaction energy 6 ± 1 kcal/mol   activation energy 57 ± 1 kcal/mol
- C[C@@]1(N)C=CC[C@@]1(C)Br: reaction energy -4 ± 1 kcal/mol   activation energy 82 ± 1 kcal/mol
- CC1(Br)CCCCC1=N: reaction energy -10 ± 1 kcal/mol   activation energy 87 ± 1 kcal/mol
- C[C@@H](Br)CC[C@@H]1CC1=N: reaction energy 28 ± 1 kcal/mol   activation energy 108 ± 1 kcal/mol

* * *

C=C(N)COC(C)N=O
- CC1=NOC(C)(N)CO1: reaction energy -37 ± 1 kcal/mol   activation energy 34 ± 1 kcal/mol
- CC(=N)COC(C)N=O: reaction energy -3 ± 1 kcal/mol   activation energy 67 ± 1 kcal/mol  ([1,3] hydrogen shift)

* * *

CC#COC(C)(C)CCl
- C=C(C)CCl.CC=C=O: reaction energy -9 ± 1 kcal/mol   activation energy 35 ± 1 kcal/mol
- CC(C)=CCl.CC=C=O: reaction energy -11 ± 1 kcal/mol   activation energy 35 ± 1 kcal/mol
- CC#CO.CC(C)=CCl: reaction energy 18 ± 1 kcal/mol   activation energy 58 ± 1 kcal/mol
- CC(=C=O)C(C)(C)CCl: reaction energy -33 ± 1 kcal/mol   activation energy 68 ± 2 kcal/mol  ([1,3] shift of a group)

* * *

CC1=C=C(Br)/C(=N/P)CC1
- C[C@@H]1CC[C@]2(N=P)C(Br)=C12: reaction energy 17 ± 1 kcal/mol   activation energy 44 ± 1 kcal/mol

* * *

CC[C@@]1(OC)[C@H](C)[C@@H]1F
- C=C[C@H](F)[C@H](CC)OC: reaction energy -8 ± 1 kcal/mol   activation energy 67 ± 2 kcal/mol

* * *

C=C/N=C(\C)SO
- C=C(/N=C\C)SO: reaction energy 9 ± 1 kcal/mol   activation energy 43 ± 1 kcal/mol  ([1,5] hydrogen shift)
- CC1(SO)CC=N1: reaction energy 12 ± 1 kcal/mol   activation energy 43 ± 1 kcal/mol  (ring closure (ring of 4))